Calculated reaction path (gas phase, electronic energies; ±0.7 kcal/mol)

C#CCCCC(Br)CCO → Br.C#CCCC/C=C\CO (loss of hydrogen bromide)

23
reactant, positions in Å
C 1.09 0.46 -1.42
C 0.19 -0.22 -0.40
C 0.92 -1.07 0.62
Br 2.08 0.07 1.74
C 0.30 1.20 -2.49
C -0.55 2.25 -1.93
C -1.24 3.11 -1.43
C 0.01 -1.92 1.50
C -1.26 -1.25 1.99
O -1.06 -0.01 2.66
H 1.73 -0.28 -1.91
H 1.75 1.17 -0.91
H -0.42 0.52 0.11
H -0.49 -0.90 -0.93
H 1.65 -1.71 0.13
H 0.98 1.65 -3.21
H -0.33 0.50 -3.04
H -1.85 3.86 -0.99
H 0.59 -2.30 2.35
H -0.29 -2.79 0.91
H -1.92 -1.03 1.15
H -1.79 -1.95 2.64
H -0.22 -0.04 3.11

23
transition state, 48.9 kcal/mol above the reactant
C 1.14 0.47 -1.28
C 0.01 -0.31 -0.60
C 0.42 -1.50 0.14
Br 2.19 -0.17 2.08
C 0.61 1.50 -2.28
C -0.29 2.47 -1.65
C -1.03 3.24 -1.10
C -0.19 -2.04 1.29
C -1.42 -1.41 1.93
O -1.27 -0.03 2.15
H 1.80 -0.22 -1.80
H 1.72 0.95 -0.50
H -0.64 0.33 -0.01
H -0.63 -0.77 -1.39
H 1.26 -2.06 -0.26
H 1.45 2.03 -2.72
H 0.08 1.00 -3.09
H -1.68 3.93 -0.62
H 0.74 -1.62 1.90
H -0.09 -3.12 1.40
H -2.30 -1.53 1.29
H -1.62 -1.94 2.86
H -0.38 0.14 2.49

23
product, 18.1 kcal/mol relative to the reactant
C 0.83 0.40 -1.16
C -0.29 -0.60 -0.90
C 0.18 -1.76 -0.07
Br 2.92 -0.38 2.39
C 0.40 1.52 -2.12
C -0.71 2.31 -1.60
C -1.63 2.94 -1.14
C -0.15 -1.99 1.20
C -1.07 -1.11 2.02
O -0.63 0.25 2.09
H 1.70 -0.11 -1.59
H 1.14 0.84 -0.22
H -1.12 -0.09 -0.42
H -0.65 -0.99 -1.86
H 0.86 -2.45 -0.56
H 1.24 2.18 -2.32
H 0.11 1.08 -3.08
H -2.44 3.50 -0.74
H 1.99 -1.01 1.50
H 0.25 -2.87 1.69
H -2.05 -1.06 1.56
H -1.19 -1.53 3.01
H 0.20 0.27 2.56

Bond lengths, start to saddle to product (Å; atoms in order): C3-Br4 1.98, 2.94, 3.93; C8-H19 1.09, 1.19, 2.38; Br4-H19 2.86, 2.05, 1.43


CC1=C(/C(F)=N\S)CN1 → CC1=[NH+]CC1/C(F)=N\[S-] ([1,4] hydrogen shift)

16
reactant, positions in Å
C -1.03 1.10 -1.24
C -0.17 0.75 -0.08
C 0.58 -0.29 0.36
C 1.06 -1.55 -0.16
F 2.36 -1.74 0.12
N 0.49 -2.50 -0.77
S -1.16 -2.52 -1.09
C 1.02 0.55 1.54
N 0.23 1.66 0.93
H -0.60 1.94 -1.77
H -2.02 1.40 -0.90
H -1.13 0.26 -1.92
H -1.58 -1.47 -0.36
H 2.08 0.78 1.61
H 0.63 0.22 2.50
H -0.49 2.09 1.49

16
transition state, 28.1 kcal/mol above the reactant
C -0.89 1.24 -1.33
C -0.28 0.77 -0.08
C 0.21 -0.51 0.36
C 1.17 -1.32 -0.42
F 2.44 -0.88 -0.44
N 0.84 -2.37 -1.03
S -0.80 -2.81 -0.90
C 0.50 0.17 1.71
N -0.08 1.39 1.09
H -0.13 1.31 -2.11
H -1.37 2.21 -1.21
H -1.61 0.49 -1.65
H -0.71 -1.33 0.26
H 1.55 0.29 1.95
H -0.08 -0.19 2.56
H -0.48 2.23 1.47

16
product, 26.1 kcal/mol relative to the reactant
C -1.18 0.92 -1.20
C -0.46 0.57 0.02
C 0.15 -0.68 0.55
C 1.23 -1.06 -0.41
F 2.45 -0.52 -0.10
N 1.09 -1.75 -1.45
S -0.48 -2.29 -1.85
C 0.57 0.20 1.77
N -0.05 1.32 1.01
H -0.72 0.38 -2.03
H -1.21 2.00 -1.36
H -2.19 0.52 -1.14
H -0.53 -1.53 0.67
H 1.64 0.32 1.91
H 0.05 -0.00 2.70
H -0.07 2.32 1.15

Changing bonds at start, saddle and product (Å; atoms numbered as listed): S7-H13 1.35, 1.88, 2.64; C3-H13 2.57, 1.24, 1.10